[1,2] hydrogen shift, calculated (gas phase, no zero-point energy; closed-shell steps only)

(barrier, reaction energy; eV)
N=c1o[nH]c(CN=S)c1CO>>N=c1o[nH]c(/C=[NH+]\[S-])c1CO  1.97 ± 0.09  -0.58 ± 0.09
CC(C)(O)CN=S>>CC(C)(O)/C=[NH+]/[S-]  2.03 ± 0.09  -0.46 ± 0.09
CC(CCc1ccccc1)OO>>CC(CCc1ccccc1)[OH+][O-]  2.22 ± 0.02  +1.82 ± 0.02
CC(CCCO)C(=O)OO>>CC(CCCO)C(=O)[OH+][O-]  2.73 ± 0.02  +2.26 ± 0.02
CNC1=C(F)COC1=S>>CNC1=C([S-])[O+]=CC1F  2.83 ± 0.03  +2.03 ± 0.09
C=C1CN=CCC1C>>C=C1[CH-][NH+]=CCC1C  2.83 ± 0.02  +0.98 ± 0.02
CC1C=CSN=C1>>CC1C=NS[C]C1  2.85 ± 0.02  +1.76 ± 0.02
CCC1C/C(=C/O)OCN1>>CC[C@H]1C[C@@H]([C]O)OCN1  3.09 ± 0.03  +1.88 ± 0.03
CC#CPO>>C=CC#[PH]O  3.25 ± 0.02  +1.69 ± 0.02
Nc1cocn1>>Nc1co[c-][nH+]1  3.30 ± 0.02  +1.42 ± 0.02